[R]c1ccc[nH]1 with silane (addition): calculated barriers for 21 substituents R (gas phase, electronic energies; relative to separate molecules; lowest routes found; ±0.6 kcal/mol)

R = cyclopropyl: [SiH4].c1c[nH]c(C2CC2)c1 → [SiH3][C@H]1C=C[C@H](C2CC2)N1

| R | barrier (kcal/mol) | reaction energy (kcal/mol) |
|---|---|---|
| dimethylamino | 37.0 | 0.0 |
| acetoxy | 38.5 | -8.0 |
| fluoro | 38.8 | -11.4 |
| isopropyl | 39.5 | 1.5 |
| 2-hydroxyethyl | 39.5 | 4.0 |
| cyclobutyl | 40.0 | 1.8 |
| methyl | 40.0 | 1.7 |
| phenoxy | 40.1 | -6.2 |
| cyclopropyl | 40.7 | 1.9 |
| acetamido | 41.3 | 0.7 |
| dimethylphosphino | 42.0 | 4.5 |
| methoxymethyl | 42.3 | 1.8 |
| hydroxymethyl | 42.5 | 0.1 |
| 2-thienyl | 42.7 | 3.9 |
| difluoromethyl | 42.9 | -0.5 |
| vinyl | 43.3 | 6.8 |
| ethynyl | 44.5 | 6.3 |
| methoxycarbonyl | 45.8 | 5.9 |
| nitro | 46.9 | -3.9 |
| methylsulfinyl | 46.9 | -1.0 |
| dihydroxyboryl | 47.9 | 8.2 |